[R]C=C[N+](=O)[O-] with water (addition): computed barriers against R (gas phase, electronic energies; relative to separate molecules; lowest routes found; machine-learned potential, ±0.6 kcal/mol)

R = cyanomethyl: N#CC/C=C/[N+](=O)[O-].O → N#CCC(O)C[N+](=O)[O-]

barrier, kcal/mol
C=C[N+](=O)[O-].O → O=[N+]([O-])CCO: 45.2
N#CC/C=C/[N+](=O)[O-].O → N#CCC(O)C[N+](=O)[O-]: 45.3
O.O=[N+]([O-])/C=C/CO → O=[N+]([O-])CC(O)CO: 45.6
CS(=O)/C=C/[N+](=O)[O-].O → CS(=O)C(O)C[N+](=O)[O-]: 46.5
CC#C/C=C/[N+](=O)[O-].O → CC#CC(O)C[N+](=O)[O-]: 52.0